Easiest reactions found, calculated (gas phase, electronic energies; products apart; closed-shell steps only; machine-learned potential)

**C/C(=C\C(N)=O)B(O)O**

| product | barrier (kcal/mol) | reaction energy (kcal/mol) | kind |
|---|---|---|---|
| C/C(=C\C(=N)O)B(O)O | 44 ± 1 | 10 ± 1 | [1,3] hydrogen shift |
| CC(N)(C=C=O)B(O)O | 63 ± 1 | 22 ± 1 | [1,3] shift of a group |
| CC(=C=C(N)O)B(O)O | 63 ± 1 | 34 ± 1 | [1,3] hydrogen shift |
| CC1(CC(N)=O)OB1O | 70 ± 1 | 26 ± 1 |  |
| C=C(C)B(O)O.N=C=O | 75 ± 1 | 15 ± 1 | loss of isocyanic acid |

* * *

**C/C(=C\S(C)=O)CF**

| product | barrier (kcal/mol) | reaction energy (kcal/mol) | kind |
|---|---|---|---|
| [CH2-]/C(=C\[S+](C)O)CF | 47 ± 1 | 24 ± 1 | [1,5] hydrogen shift |
| C/C(=[C-]\[S+](C)O)CF | 48 ± 1 | 36 ± 1 | [1,3] hydrogen shift |
| [CH2-][S+](O)/C=C(\C)CF | 49 ± 1 | 29 ± 1 | [1,3] hydrogen shift |
| CSO/C=C(\C)CF | 62 ± 1 | -1 ± 1 | [1,2] shift of a group |
| C[S+]1[CH-]C(CF)CO1 | 83 ± 1 | 28 ± 1 |  |

* * *

**C=C(C)/C(C)=C/N**

| product | barrier (kcal/mol) | reaction energy (kcal/mol) | kind |
|---|---|---|---|
| C=C1C(N)C1(C)C | 70 ± 1 | 26 ± 1 |  |
| C=C(C)C(C)C=N | 71 ± 1 | 3 ± 1 | [1,3] hydrogen shift |
| CC(C)=C(C)C=N | 73 ± 1 | 0 ± 1 | [1,5] hydrogen shift |

* * *

**C/C(=C/c1ccncc1)CC(=O)O**

| product | barrier (kcal/mol) | reaction energy (kcal/mol) | kind |
|---|---|---|---|
| CC(C)=Cc1ccncc1.O=C=O | 75 ± 1 | -5 ± 1 | loss of carbon dioxide |

* * *

**C/C=C/NC(C)=O**

| product | barrier (kcal/mol) | reaction energy (kcal/mol) | kind |
|---|---|---|---|
| C/C=C/N=C(\C)O | 44 ± 1 | 12 ± 1 | [1,3] hydrogen shift |
| C=C(O)N/C=C/C | 67 ± 1 | 26 ± 1 | [1,3] hydrogen shift |
| CC/C=N/C(C)=O | 75 ± 1 | 7 ± 1 | [1,3] hydrogen shift |
| CC/C=N\C(C)=O | 78 ± 1 | 8 ± 1 |  |
| C=C=O.CCC=N | 83 ± 1 | 39 ± 1 | loss of ketene |
| C.C/C=C/N=C=O | 86 ± 1 | 16 ± 1 | loss of methane |

* * *

**CC(=O)C/C(C)=C/c1ccc(Cl)cc1**

| product | barrier (kcal/mol) | reaction energy (kcal/mol) | kind |
|---|---|---|---|
| C=C(C)Cc1ccc(Cl)cc1.C=C=O | 70 ± 2 | 30 ± 1 | loss of ketene |